Calculated reactions and barriers (gas phase, electronic energies; closed-shell steps only; machine-learned potential)

c1c[n:1]([CH:3]2CC2)[n:2]n1>>c1c[n:1][n:2]([CH:3]2CC2)n1
broken N1–C3; formed N2–C3
Ea = 279 ± 2 kJ/mol; ΔE -20 ± 2 kJ/mol

c1cn([CH:1]2[CH2:2][CH2:3]2)nn1>>c1cn(/[CH:1]=[CH:2]/[CH3:3])nn1
broken C1–C3, C2–H4; formed C3–H4
Ea = 279 ± 9 kJ/mol; ΔE -40 ± 2 kJ/mol

c1cn([CH:1]2[CH2:2][CH2:3]2)nn1>>c1cn([CH2:1][CH:2]=[CH2:3])nn1
broken C1–C3, C2–H4; formed C1–H4
Ea = 286 ± 3 kJ/mol; ΔE -26 ± 2 kJ/mol

c1nn[n:2]([CH:3]2CC2)[cH:1]1>>C1=NN=[N:2][CH:1]1[CH:3]1CC1
broken N2–C3; formed C1–C3
Ea = 292 ± 2 kJ/mol; ΔE 85 ± 2 kJ/mol

c1cn([CH:1]2[CH2:2][CH2:3]2)nn1>>c1cn([C:1](=[CH2:2])[CH3:3])nn1
broken C1–H4, C2–C3; formed C3–H4
Ea = 300 ± 9 kJ/mol; ΔE -46 ± 2 kJ/mol

c1[cH:1]nn[n:2]1[CH:3]1[CH2:4][CH2:5]1>>C1=[N:2]N=N[CH:1]1[CH2:5][CH:3]=[CH2:4]
broken N2–C3, C4–C5; formed C1–C5
Ea = 336 ± 2 kJ/mol; ΔE 61 ± 2 kJ/mol